Isomers, calculated energies in kJ/mol (gas phase, no zero-point energy; best shapes found; ±2 kJ/mol)

isomer,energy
FC1=CCC=CC1,0
F[C@@H]1C=C[C@@H]2C[C@H]12,59
F[C@@]12CC=C[C@@H]1C2,65
F[C@@]12C=CC[C@@H]1C2,66